Computed reactions, easiest found (electronic energies, gas phase; relative to the pair in contact; products in contact)

reaction, barrier, reaction energy (eV)
C=C[OH2+].C=O>>C=C[OH+]CO  0.58 ± 0.01  +0.02 ± 0.01
CO.[C-]#CCN=C=O>>C=C=COC.N#C[O-]  1.24 ± 0.02  -0.93 ± 0.02
C=[N+]([O-])[O-].ClCC1CS1>>O=[N+]([O-])CCC([S-])CCl  0.61 ± 0.03  -1.13 ± 0.03
C=[N+]([O-])[O-].ClCC1CS1>>O=[N+]([O-])CC(C[S-])CCl  0.71 ± 0.03  -1.07 ± 0.03
C=[N+]([O-])[O-].ClCC1CS1>>C=[N+]([O-])OC(C[S-])CCl  0.83 ± 0.03  +0.06 ± 0.03
C=[N+]([O-])[O-].ClCC1CS1>>C[N+](=O)[O-].[S-]C/C=C/Cl  1.12 ± 0.03  +0.06 ± 0.03
C=[N+]([O-])[O-].ClCC1CS1>>C=[N+]([O-])O.[S-]C/C=C/Cl  1.14 ± 0.03  +0.74 ± 0.03